Calculated reaction energies (electronic energies, gas phase; products apart; ±2 kcal/mol)

# CC1=C(N=S)CCC1O

| product | reaction energy (kcal/mol) | kind |
|---|---|---|
| C=C1/C(=N\S)CCC1O | -9 | [1,5] hydrogen shift |
| O[C@@H]1CCC2=NSC[C@@H]21 | -26 |  |
| CC1=C(N=S)CC=C1.O | 6 | loss of water |
| CC1=CCC/C1=N\SO | -15 | [1,5] shift of a group |
| C[C@@]12/C(=N/S)C[C@@H]1[C@@H]2O | 17 |  |